Partners for FC[SiH2]Cl: lowest calculated barriers found (gas phase, electronic energies; reactants and products apart; closed-shell steps only)

| partner | products | barrier (kcal/mol) | reaction energy (kcal/mol) |
|---|---|---|---|
| methylborane | CBCl.FC[SiH3] | 15.3 ± 0.4 | -1.7 ± 0.4 |
| methanol | CO[SiH2]CCl.F | 19.1 ± 0.4 | -10.3 ± 0.4 |
| boron trifluoride | C[SiH](F)Cl.FB(F)F | 23.4 ± 0.6 | -65.4 ± 0.6 |
| formic acid | OC(Cl)O[SiH2]CF | 23.7 ± 0.5 | 5.4 ± 0.5 |
| ethanol | CCO[SiH](Cl)CF.[H][H] | 25.4 ± 0.5 | -23.0 ± 0.5 |
| phosphaethene | FC[SiH](Cl)CP | 25.7 ± 0.4 | -36.4 ± 0.4 |
| hydrogen sulfide | Cl.FC[SiH2]S | 32.7 ± 0.4 | 9.1 ± 0.3 |
| pyrrole | FC[Si@H](Cl)[C@H]1C=CCN1 | 34.2 ± 0.6 | -2.4 ± 0.6 |
| furan | FC[Si@H](Cl)[C@@H]1C=CCO1 | 35.4 ± 0.6 | -8.4 ± 0.6 |
| aniline | N[C@@H]1C=C[C@@H]([Si@H](Cl)CF)C=C1 | 41.2 ± 0.8 | 6.1 ± 0.8 |
| trimethylphosphine | CP(C)C[SiH2]CF.Cl | 65.1 ± 0.6 | 22.8 ± 0.6 |